Calculated reaction energies (gas phase, electronic energies; reactants and products apart; closed-shell steps only; machine-learned potential)

Reactions of C=NC1(C)N=CN(C)[SiH2]1
→ C#N.CC1=NCN(C)[SiH2]1: ΔE = +10.6 ± 0.6 kcal/mol
→ C=NC1(C)NC=[N+](C)[SiH-]1: ΔE = +21.3 ± 0.7 kcal/mol
→ C=NC(=C)[SiH2]N(C)C=N: ΔE = +9.8 ± 0.6 kcal/mol
→ C/N=C(/C)[SiH2]N(C)C#N: ΔE = +4.7 ± 0.6 kcal/mol
Reactions of CC1=CC(=O)S1.CCC(=O)SS
→ CCC(=O)SSC1(C)CC(=O)S1: ΔE = -31.3 ± 0.8 kcal/mol
→ CCC(=O)SSC1(O)C=C(C)S1: ΔE = -10.3 ± 0.8 kcal/mol
→ C=C1SC(=O)[C@H]1[C@](O)(CC)SS: ΔE = -11.3 ± 0.8 kcal/mol
→ C/C=C(\OC1(O)C=C(C)S1)SS: ΔE = +17.4 ± 0.8 kcal/mol
→ CCC(=O)SS[C@H]1C(=O)S[C@@H]1C: ΔE = -29.7 ± 0.8 kcal/mol
→ C[C@H](C(=O)SS)[C@@]1(C)CC(=O)S1: ΔE = -29.9 ± 0.8 kcal/mol
Reactions of CN(O)/C(Cl)=C(\F)CN
→ C/N=C(\Cl)C(O)(F)CN: ΔE = -54.5 ± 0.6 kcal/mol
→ CN1O[C@]1(Cl)[C@H](F)CN: ΔE = -0.1 ± 0.6 kcal/mol
Reactions of C=NOC1CC1.NC(=O)c1nc(=S)oo1
→ N=C(OCNOC1CC1)c1nc(=S)oo1: ΔE = +6.9 ± 1.1 kcal/mol
Reactions of C=CCC#CS.ON1CCC1=S
→ C=CCC(=C=S)C1(S)CCN1O: ΔE = -24.0 ± 0.9 kcal/mol
→ ON1CCC1SC/C=C/C#CS: ΔE = -6.6 ± 0.9 kcal/mol
Reactions of CN(C)C1=CC([O-])(F)C=CC1=O
→ CN(C)C1=CC(=O)C(F)C=C1[O-]: ΔE = -2.3 ± 0.9 kcal/mol
→ CN(C)C1=C([O-])C=CC(=O)C1F: ΔE = +4.1 ± 0.8 kcal/mol
→ CN(C)C1=CC(=O)C=CC1([O-])F: ΔE = -9.0 ± 0.9 kcal/mol
Reactions of C=CSC(=S)Br
→ S=CCC(=S)Br: ΔE = +0.7 ± 0.4 kcal/mol
→ C=CBr.S=C=S: ΔE = -7.1 ± 0.4 kcal/mol
→ C#C.S=C(S)Br: ΔE = +36.9 ± 0.4 kcal/mol
Reactions of CCP(F)/C(C)=C/OC
→ C=C.COC/C(C)=P\F: ΔE = +35.0 ± 0.6 kcal/mol
→ C/C=P/C(C)=C/OC.F: ΔE = +41.6 ± 0.6 kcal/mol
→ CCP(F)C1(C)COC1: ΔE = +8.2 ± 0.6 kcal/mol
→ CO[C@H]1CCP(F)[C@@H]1C: ΔE = -12.2 ± 0.6 kcal/mol
Reactions of C=C(N)PC(=C)C(C)=O
→ CC(=O)[C@]12CC[C@@]1(N)P2: ΔE = +6.0 ± 0.6 kcal/mol
→ C=C1PC(=N)CC1(C)O: ΔE = -4.1 ± 0.6 kcal/mol
→ C/C(O)=C1\CCC(N)=P1: ΔE = -16.3 ± 0.6 kcal/mol
→ C=C1P=C(N)CC1(C)O: ΔE = -12.8 ± 0.6 kcal/mol
→ CC(=O)C1(C)CC(=N)P1: ΔE = -3.6 ± 0.6 kcal/mol
→ C=C1OCC(N)PC1=C: ΔE = +10.1 ± 0.6 kcal/mol
→ CC(=O)C1CCC(=N)P1: ΔE = -17.9 ± 0.6 kcal/mol
Reactions of C/C=C\[C@H]1C[C@H](C)[Si@H]1CC
→ C=C/C=C/CC(C)[SiH2]CC: ΔE = +4.0 ± 0.7 kcal/mol
→ C=C/C=C/[SiH](CC)C(C)C: ΔE = -4.9 ± 0.7 kcal/mol
→ CC[C@H]1CC[Si@@H]2[C@@H](C)C[C@H]12: ΔE = -12.6 ± 0.7 kcal/mol
→ CCC1=CC[C@H](C)[Si@H]1CC: ΔE = -19.0 ± 0.7 kcal/mol
Reactions of C1OCS[SiH2]1.C[SiH2]N=O
→ C[SiH3].O=N[SiH]1COCS1: ΔE = -0.7 ± 2.1 kcal/mol
Reactions of BrCOC1CCBS1
→ S=CCCBOCBr: ΔE = +2.1 ± 0.6 kcal/mol
→ BrCOC1=[S+][BH2-]CC1: ΔE = +27.4 ± 0.6 kcal/mol
→ SBC/C=C/OCBr: ΔE = +20.0 ± 0.6 kcal/mol
→ BrCSC1CCBO1: ΔE = -10.6 ± 0.6 kcal/mol
→ CBr.O=C1CCBS1: ΔE = -2.0 ± 0.6 kcal/mol